Calculated reactions, lowest barriers found (gas phase, no zero-point energy; products apart; closed-shell steps only)

Reactions of [SiH3][C@H]1[C@H]2C[C@@H]12

| product | reaction energy (kcal/mol) | barrier (kcal/mol) |
|---|---|---|
| C=C/C=C\[SiH3] | -28.9 ± 0.3 | 56.0 ± 0.4 |
| CC1([SiH3])C=C1 | 7.7 ± 0.3 | 125.2 ± 0.4 |

Reactions of N=C1CSC(OCN)C1

| product | reaction energy (kcal/mol) | barrier (kcal/mol) |
|---|---|---|
| N=C(CC=O)CSCN | 3.4 ± 0.6 | 52.9 ± 0.7 |
| C=N.N=C1CSC(O)C1 | 19.3 ± 0.6 | 54.2 ± 0.6 |
| NCOC1CC(N)=CS1 | 7.0 ± 0.6 | 77.6 ± 0.6 |
| CC(OCN)SCC#N | 3.8 ± 0.6 | 98.2 ± 0.7 |

Reactions of CC1=C(S)CC=C1

| product | reaction energy (kcal/mol) | barrier (kcal/mol) |
|---|---|---|
| CC1=CCC=C1S | -0.1 ± 0.5 | 30.1 ± 0.5 |
| CC1=CC=CC1S | 2.2 ± 0.5 | 32.0 ± 0.5 |

Reactions of CC1(CO)S[S+]2[BH2-]C21

| product | reaction energy (kcal/mol) | barrier (kcal/mol) |
|---|---|---|
| CC1(CO)CBSS1 | -39.4 ± 0.6 | 24.9 ± 0.6 |
| C/C(=C\O)C1[BH2-][S+]1S | 2.8 ± 0.6 | 43.6 ± 2.1 |
| C[C@@]1(CO)SB[C@@H]1S | -19.0 ± 0.6 | 44.4 ± 0.7 |
| CC1(O)CS[S+]2[BH2-]C21 | -11.1 ± 0.6 | 55.7 ± 0.6 |